[1,3] shift of a group, calculated (gas phase, no zero-point energy; closed-shell steps only)

barrier, reaction energy in kcal/mol
C/C=C(/C)OC(=O)OCC | CCOC(=O)C(C)C(C)=O | 62.9 ± 0.4 | -9.3 ± 0.4
C=C1C(=O)CC1(O)N=S | C=C1C(=O)CSN=C1O | 29.8 ± 2.1 | -49.8 ± 2.1
C=C(OCO)C1C=C1 | OCOC1=CC=CC1 | 50.7 ± 2.0 | -50.8 ± 0.3
FC1(C#CBr)OCS1 | FC(Br)=C=C1OCS1 | 55.6 ± 0.6 | -2.0 ± 0.6